Calculated start, saddle point and product (electronic energies, gas phase; ±0.6 kcal/mol)

O=[N+]([O-])CC(=[OH+])CCO → O=[N+](O)C/C(O)=C/CO ([1,5] hydrogen shift)

Reactant (Å):
C 0.348 -0.124 -0.617
C 0.191 0.784 -1.804
O 1.509 -0.525 -0.371
C -0.805 -0.606 0.189
C -0.435 -0.827 1.649
O 0.733 -1.669 1.634
N 0.007 2.134 -1.185
O -0.205 3.079 -1.891
O 0.106 2.126 0.047
H 1.087 0.811 -2.418
H -0.687 0.554 -2.401
H 1.473 -1.099 0.498
H -1.641 0.083 0.102
H -1.105 -1.555 -0.271
H -0.213 0.124 2.131
H -1.249 -1.325 2.168
H 1.095 -1.781 2.519

Transition state (Å), 22 kcal/mol above it:
C 0.558 -0.235 -0.475
C 1.675 -0.964 0.208
O 0.963 0.598 -1.383
C -0.704 -0.301 0.084
C -1.875 0.513 -0.413
O -1.503 1.101 -1.656
N 1.876 -0.347 1.593
O 2.926 -0.491 2.129
O 0.901 0.261 2.116
H 2.625 -0.853 -0.303
H 1.451 -2.009 0.403
H 0.162 1.034 -1.771
H 0.025 0.190 1.199
H -0.937 -1.222 0.610
H -2.734 -0.145 -0.545
H -2.140 1.282 0.314
H -2.196 1.682 -1.977

Product (Å), at 13 kcal/mol:
C 0.429 -0.280 -0.315
C 1.507 -1.041 0.370
O 0.966 0.637 -1.139
C -0.869 -0.495 -0.037
C -2.015 0.222 -0.678
O -1.519 1.398 -1.305
N 2.179 -0.114 1.378
O 3.312 -0.176 1.661
O 1.416 0.767 1.989
H 2.322 -1.341 -0.284
H 1.146 -1.873 0.971
H 0.234 1.163 -1.515
H 0.529 0.694 1.554
H -1.114 -1.295 0.647
H -2.489 -0.443 -1.405
H -2.758 0.473 0.080
H -2.206 1.797 -1.842

Changing bonds at start, saddle and product (Å; atoms numbered as listed): C4-H13 1.09, 1.42, 2.43; O9-H13 2.69, 1.27, 0.99


C#CCC=[OH+] → C=C1CC=[O+]1

Reactant (Å):
C -0.096 -0.539 1.215
C 0.063 0.774 0.561
O -0.184 -1.596 0.556
C 0.093 0.603 -0.882
C 0.097 0.270 -2.040
H -0.143 -0.656 2.293
H 0.975 1.233 0.962
H -0.758 1.414 0.906
H -0.131 -1.388 -0.419
H 0.110 0.051 -3.084

Transition state (Å), 21 kcal/mol above it:
C -0.099 -0.477 1.481
C 0.061 0.801 0.653
O -0.188 -1.517 0.872
C 0.046 0.213 -0.667
C 0.036 -0.278 -1.837
H -0.126 -0.391 2.571
H 1.010 1.297 0.869
H -0.780 1.481 0.807
H -0.072 -1.352 -1.984
H 0.137 0.386 -2.697

Product (Å), at 0 kcal/mol:
C -0.080 -0.300 1.513
C 0.072 0.883 0.638
O -0.144 -1.194 0.614
C -0.003 -0.168 -0.447
C 0.013 -0.438 -1.729
H -0.140 -0.540 2.568
H 1.021 1.410 0.745
H -0.754 1.592 0.688
H -0.082 -1.453 -2.083
H 0.121 0.371 -2.437

Changing bonds at start, saddle and product (Å; atoms numbered as listed): O3-H9 1.00, 2.86, 2.71; O3-C4 2.64, 2.33, 1.48; C5-H9 2.33, 1.09, 1.08


C=C(O)O/C(=C/N)CS → C=C=O.NCC(=O)CS (loss of ketene)

Reactant (Å):
C -0.994 1.900 1.896
C -0.328 0.756 1.812
O 0.789 0.496 2.538
O -0.734 -0.271 1.009
C 0.023 -0.532 -0.131
C 1.081 0.196 -0.503
N 1.868 -0.071 -1.639
C -0.523 -1.684 -0.885
S -1.975 -1.268 -1.915
H -0.689 2.651 2.605
H -1.846 2.059 1.257
H 0.957 -0.449 2.490
H 1.424 1.013 0.114
H 2.347 0.749 -1.971
H 1.366 -0.500 -2.401
H -0.891 -2.439 -0.192
H 0.245 -2.145 -1.501
H -1.381 -0.287 -2.605

Transition state (Å), 35 kcal/mol above it:
C -0.968 1.419 2.790
C -0.139 0.699 2.028
O 1.079 0.380 2.066
O -0.900 0.064 0.865
C -0.233 -0.241 -0.197
C 1.002 0.395 -0.467
N 1.872 -0.027 -1.523
C -0.776 -1.400 -0.967
S -1.564 -0.839 -2.507
H -0.581 1.905 3.669
H -2.017 1.454 2.554
H 1.384 0.229 0.741
H 0.980 1.475 -0.329
H 1.590 0.308 -2.433
H 2.007 -1.025 -1.557
H -1.557 -1.879 -0.383
H -0.007 -2.131 -1.194
H -0.432 -0.612 -3.181

Product (Å), at -3 kcal/mol:
C 0.167 0.360 3.588
C 1.068 -0.028 2.720
O 1.865 -0.366 1.942
O -1.168 0.060 0.768
C -0.680 0.085 -0.342
C 0.430 1.051 -0.718
N 1.624 0.408 -1.238
C -1.145 -0.926 -1.380
S -1.377 -0.162 -3.013
H 0.451 0.585 4.600
H -0.851 0.421 3.239
H 0.676 1.625 0.172
H 0.048 1.743 -1.469
H 1.451 -0.029 -2.132
H 1.972 -0.288 -0.592
H -2.065 -1.367 -1.011
H -0.378 -1.695 -1.457
H -1.337 -1.306 -3.699

Changing bonds at start, saddle and product (Å; atoms numbered as listed): C2-O4 1.36, 1.53, 2.97; O3-H12 0.96, 1.37, 2.92; C6-H12 3.06, 1.28, 1.09